Substituent effects on [R]CC(N)=O with methanethiol, calculated (gas phase, no zero-point energy; reactants and products apart; lowest routes found; ±0.5 kcal/mol)

R = bromo: CS.NC(=O)CBr → CSC(=O)CBr.N

barrier, reaction energy (kcal/mol)
amino: 32.1, 3.4
bromo: 34.9, 4.0
difluoromethyl: 35.5, 2.5
H: 36.9, 1.4
fluoro: 38.3, 4.5
2-hydroxyethyl: 40.1, 3.0